Lowest calculated barriers found (electronic energies, gas phase; products apart; closed-shell steps only)

{
  "reactant": "C/C=C/C=C(/C)SN",
  "reactions_ev": [
    {
      "product": "C=C=C/C=C/C.[NH3+][S-]",
      "barrier": 2.76,
      "reaction_energy": 2.38,
      "error": 0.03
    },
    {
      "product": "CC=C=CC(C)=S.N",
      "barrier": 3.02,
      "reaction_energy": 0.8,
      "error": 0.09,
      "type": "loss of ammonia"
    },
    {
      "product": "C=C/C=C\\C(C)SN",
      "barrier": 3.12,
      "reaction_energy": 0.14,
      "error": 0.02,
      "type": "[1,5] hydrogen shift"
    },
    {
      "product": "C/C=C/CC(C)=S=N",
      "barrier": 3.48,
      "reaction_energy": 0.93,
      "error": 0.02,
      "type": "[1,4] hydrogen shift"
    }
  ]
}

{
  "reactant": "CC(=S)C(=O)C(O)F",
  "reactions_ev": [
    {
      "product": "CC(S)=C=O.O=CF",
      "barrier": 1.77,
      "reaction_energy": 0.55,
      "error": 0.02
    },
    {
      "product": "CC(=S)[C@]1(O)O[C@H]1F",
      "barrier": 2.1,
      "reaction_energy": 0.86,
      "error": 0.03
    },
    {
      "product": "CC(=S)C(=O)C=O.F",
      "barrier": 2.27,
      "reaction_energy": 0.67,
      "error": 0.02,
      "type": "loss of hydrogen fluoride"
    },
    {
      "product": "CC(=S)C(O)C(=O)F",
      "barrier": 2.52,
      "reaction_energy": -0.39,
      "error": 0.02
    },
    {
      "product": "C=C(S)C(=O)C(O)F",
      "barrier": 2.67,
      "reaction_energy": 0.08,
      "error": 0.03,
      "type": "[1,3] hydrogen shift"
    },
    {
      "product": "CC(=S)/C(O)=C(\\O)F",
      "barrier": 3.53,
      "reaction_energy": -0.02,
      "error": 0.02,
      "type": "[1,3] hydrogen shift"
    }
  ]
}

{
  "reactant": "CC1=NC(C)(F)CCS1",
  "reactions_ev": [
    {
      "product": "CC1=CCSC(C)=N1.F",
      "barrier": 2.51,
      "reaction_energy": 0.69,
      "error": 0.03,
      "type": "loss of hydrogen fluoride"
    },
    {
      "product": "C=C1CCSC(C)=N1.F",
      "barrier": 2.54,
      "reaction_energy": 0.73,
      "error": 0.03,
      "type": "loss of hydrogen fluoride"
    },
    {
      "product": "C=C.CC(=S)/N=C(/C)F",
      "barrier": 2.59,
      "reaction_energy": 1.79,
      "error": 0.03,
      "type": "retro-[4+2] cycloaddition"
    },
    {
      "product": "C=C1NC(C)(F)CCS1",
      "barrier": 2.92,
      "reaction_energy": 0.34,
      "error": 0.03,
      "type": "[1,3] hydrogen shift"
    },
    {
      "product": "C=C1CCSC(C)(F)N1",
      "barrier": 2.99,
      "reaction_energy": 0.45,
      "error": 0.03
    },
    {
      "product": "C=CC(C)(F)/N=C(/C)S",
      "barrier": 3.48,
      "reaction_energy": 1.08,
      "error": 0.09
    },
    {
      "product": "C=CC(C)(F)NC(C)=S",
      "barrier": 3.7,
      "reaction_energy": 0.83,
      "error": 0.03
    }
  ]
}

{
  "reactant": "C/C=C(CC)/C(=C\\Cl)CCN",
  "reactions_ev": [
    {
      "product": "C=C(CCl)/C(=C/C)CC.C=N",
      "barrier": 2.23,
      "reaction_energy": 0.85,
      "error": 0.03
    }
  ]
}